Easiest reactions found, calculated (gas phase, no zero-point energy; relative to separate molecules; products apart, ions in contact)

Reactant: N=C=NCc1ccccc1.O=[O+][O-]
Product: N=C=NCC1=C[C@@H]2OOO[C@@H]2C=C1
Reaction energy: -22 ± 1 kcal/mol
Barrier: 14 ± 1 kcal/mol

Reactant: N=C=NCc1ccccc1.O=[O+][O-]
Product: N=C=NC(OOO)c1ccccc1
Reaction energy: -48 ± 1 kcal/mol
Barrier: 17 ± 2 kcal/mol

Reactant: N=C=NCc1ccccc1.O=[O+][O-]
Product: [NH+]#C/N=C/c1ccccc1.[O-]OO
Reaction energy: -2 ± 2 kcal/mol
Barrier: 17 ± 2 kcal/mol

Reactant: N=C=NCc1ccccc1.O=[O+][O-]
Product: N=C=NCc1ccccc1OOO
Reaction energy: -44 ± 1 kcal/mol
Barrier: 32 ± 2 kcal/mol

Reactant: N=C=NCc1ccccc1.O=[O+][O-]
Product: N=C=NCc1cccc(OOO)c1
Reaction energy: -45 ± 1 kcal/mol
Barrier: 33 ± 2 kcal/mol

Reactant: CN=C=N.O=COO
Product: C/N=C(/N)OOC=O
Reaction energy: -17 ± 1 kcal/mol
Barrier: 25 ± 1 kcal/mol

Reactant: CN=C=N.O=COO
Product: CN=C=NC=O.OO
Reaction energy: +11 ± 1 kcal/mol
Barrier: 45 ± 1 kcal/mol